Addition, calculated barrier and reaction energy (gas phase, no zero-point energy; relative to separate molecules; closed-shell steps only)

barrier, reaction energy in kcal/mol
C#N.O=CC=O>>N#CO/C=C\O  63.2 ± 0.5  2.8 ± 0.4
Brc1ccco1.O=CO>>O=COC1CC=C(Br)O1  38.9 ± 0.6  -2.3 ± 0.6
C=C/C=C/OC.O=CC1CC1>>C/C=C\[C@H](OC)[C@@H]1C[C@@H]1C=O  57.6 ± 0.4  -19.4 ± 0.4
C=C/C=C\OC.Oc1ccco1>>C=CCC(OC)Oc1ccco1  34.0 ± 0.5  -14.7 ± 0.5
CC(C)C=O.c1ccoc1>>CC(C)(C=O)C1C=CCO1  54.6 ± 0.4  -4.8 ± 0.4
CC(=O)O.O=Cc1ccc(F)cc1>>C=C(O)OC1CC(C=O)=CC=C1F  66.7 ± 0.9  44.6 ± 0.9